Calculated reactions, lowest barriers found (gas phase, no zero-point energy; reactants and products apart; closed-shell steps only)

C#C[SiH2]C1(C)N=N1

| product | barrier (kJ/mol) | reaction energy (kJ/mol) | kind |
|---|---|---|---|
| C#C[Si@H]1N2N[C@@]21C | 216 ± 2 | 60 ± 2 |  |
| CC1=NN1C=C=[SiH2] | 232 ± 2 | 173 ± 2 | [3,3] sigmatropic shift |
| C#C[Si@H]1N2N[C@]21C | 232 ± 2 | 59 ± 2 |  |

CC1COC12CC2

| product | barrier (kJ/mol) | reaction energy (kJ/mol) | kind |
|---|---|---|---|
| CC1CCCC1=O | 245 ± 8 | -212 ± 1 |  |
| C=CC.O=C1CC1 | 282 ± 1 | 69 ± 1 | retro-[2+2] cycloaddition |
| C=O.CC=C1CC1 | 296 ± 1 | 82 ± 1 | retro-[2+2] cycloaddition |
| CC(CO)C1=CC1 | 330 ± 1 | 57 ± 1 |  |
| C[C-]1C[OH+]C12CC2 | 387 ± 1 | 376 ± 1 | hydrogen shift |

CC1SN=C(C#N)S1

| product | barrier (kJ/mol) | reaction energy (kJ/mol) | kind |
|---|---|---|---|
| C/C=[S+]\N=C(/[S-])C#N | 162 ± 2 | 133 ± 2 | ring opening |
| C=CS/C(C#N)=N\S | 237 ± 9 | 121 ± 2 |  |
| CC1=S=NC(C#N)S1 | 282 ± 2 | 111 ± 2 | [1,4] hydrogen shift |

CCC1N=C(S)CO1

| product | barrier (kJ/mol) | reaction energy (kJ/mol) | kind |
|---|---|---|---|
| CC/C=N/C(S)C=O | 269 ± 2 | 47 ± 2 |  |
| C=C.SC1COC=N1 | 272 ± 2 | 117 ± 2 | loss of ethylene |
| CC/C=N\C(S)C=O | 276 ± 2 | 59 ± 2 |  |
| CC.Sc1cocn1 | 311 ± 2 | 43 ± 2 | loss of ethane |
| CCC(N=C=S)OC | 315 ± 2 | 11 ± 2 |  |

NC1(Br)[C]N=PC1

| product | barrier (kJ/mol) | reaction energy (kJ/mol) | kind |
|---|---|---|---|
| NC1=C=NP(Br)C1 | 24 ± 9 | -80 ± 9 | [1,4] shift of a group |
| NC1=C(Br)N=PC1 | 32 ± 9 | -233 ± 9 | [1,2] shift of a group |

C/C(=C/N)CO.CC(=O)[SiH3]

| product | barrier (kJ/mol) | reaction energy (kJ/mol) | kind |
|---|---|---|---|
| C[C@H]([SiH3])O[C@](C)(C=N)CO | 179 ± 3 | -38 ± 3 | addition |